Computed reactions and barriers (gas phase, no zero-point energy; reactants and products apart; closed-shell steps only; ±0.6 kcal/mol)

N=[C:2]=[N:1]CF.N[OH:3]>>N=[C:2]([NH:1]CF)[O:3]N
broken O3–H4; formed N1–H4, C2–O3
barrier 34.6 kcal/mol   ΔE = -27.6 kcal/mol

FCN=[C:1]=[NH:2].N[OH:3]>>N[O:3]/[C:1](=N\CF)[NH2:2]
broken O3–H4; formed C1–O3, N2–H4
barrier 34.8 kcal/mol   ΔE = -23.4 kcal/mol

N=C=NC[CH:1]=[CH2:2].O[NH2:3]>>N=C=NC[CH:1]([CH3:2])[NH:3]O
broken N3–H4; formed C1–N3, C2–H4
barrier 45.8 kcal/mol   ΔE = -25.5 kcal/mol

N=C=NC[CH:1]=[CH2:2].N[OH:3]>>N=C=NC[CH:1]([CH3:2])[O:3]N
broken O3–H4; formed C1–O3, C2–H4
barrier 46.6 kcal/mol   ΔE = -22.7 kcal/mol

N=C=NC[CH:1]=[CH2:2].O[NH2:3]>>N=C=NC[CH2:1][CH2:2][NH:3]O
broken N3–H4; formed C1–H4, C2–N3
barrier 54.0 kcal/mol   ΔE = -21.7 kcal/mol

N=[C:1]=NCN.O[NH2:2]>>[NH-]/[C:1](=N/CN)[NH2+:2]O
formed C1–N2
barrier 11.4 kcal/mol   ΔE = 2.5 kcal/mol

NCN=[C:1]=[NH:2].N[OH:3]>>NC/N=[C:1](/[NH2:2])[O:3]N
broken O3–H4; formed C1–O3, N2–H4
barrier 40.0 kcal/mol   ΔE = -19.1 kcal/mol

CP(C)C[N:1]=C=[NH:2].NO>>CP(C)C[NH:1]C#[N:2].NO
broken N2–H3; formed N1–H3
barrier 17.1 kcal/mol   ΔE = -3.5 kcal/mol

CP(C)C[N:1]=[C:2]=N.N[OH:3]>>CP(C)C[NH:1][C:2](=N)[O:3]N
broken O3–H4; formed N1–H4, C2–O3
barrier 37.0 kcal/mol   ΔE = -25.1 kcal/mol